Isomers by computed energy, kcal/mol (gas phase, electronic energies; best shapes found; ±0.5 kcal/mol)

| isomer | energy |
|---|---|
| CC1=[O+][BH2-]C(N)=C1 | 0.0 |
| CC1=CC(N)BO1 | 3.4 |
| C=C=CC(N)BO | 23.4 |